Calculated relative energies of isomers, kcal/mol (electronic energies, gas phase; best shapes found; from a machine-learned potential, ±0.6 kcal/mol)

C=C1CONCN1  0.0
C=NC(=C)CON  15.5
C/N=C1/CC1ON  35.5

FC1CCC(=S)C=N1  0.0
FC1=C(S)CCC=N1  2.0
FC1CCC(S)=C=N1  40.8
FC1=N[C]C(S)CC1  56.0